Calculated barriers (gas phase, electronic energies; relative to separate molecules; closed-shell steps only; ±0.8 kcal/mol)

B[SiH2][C:1](C)=[CH2:2].C[C@]12NS[C@H]1[NH:3]2>>B[SiH2][C@H:1](C)[CH2:2][N:3]1[C@@H]2SN[C@@]21C
broken N3–H4; formed C1–H4, C2–N3
Ea = 74 kcal/mol